Calculated reaction energies (gas phase, no zero-point energy; products apart, ions in contact; closed-shell steps only; ±0.4 kcal/mol)

# CC(=[NH2+])B(O)O
1. [NH2+]=CCB(O)O; reaction energy +0.8 kcal/mol
2. CC1([NH3+])OB1O; reaction energy +46.0 kcal/mol
3. C=C([NH3+])B(O)O; reaction energy +11.7 kcal/mol  ([1,3] hydrogen shift)
4. CC#[NH+].OBO; reaction energy +32.3 kcal/mol
5. C.[NH+]#CB(O)O; reaction energy +38.0 kcal/mol  (loss of methane)


# C=CC(=[NH2+])COC(C)=O
1. C=CC(=N)COC(C)=[OH+]; reaction energy +33.5 kcal/mol  ([1,6] hydrogen shift)
2. C/C=C(N)\C=[O+]\C(C)=O; reaction energy +19.6 kcal/mol  ([1,4] hydrogen shift)
3. C=CC1([NH3+])COC(=C)O1; reaction energy +32.0 kcal/mol
4. C.C=CC1=[NH+]C(=O)OC1; reaction energy +19.2 kcal/mol  (loss of methane)


# C=CC=C=C(CC)CC
1. C/C=C\C1=C(CC)C1C; reaction energy +14.0 kcal/mol
2. C=C.C=CCC#CCC; reaction energy +30.4 kcal/mol  (loss of ethylene)
3. C=C/C=C\C(=C\C)CC; reaction energy -11.0 kcal/mol  ([1,3] hydrogen shift)